Calculated reactions and barriers (electronic energies, gas phase; products apart; ±0.6 kcal/mol)

reactant: O=C(O)C[NH2+:1][B-:2](F)(F)[F:3]
product: O=C(O)C[NH:1][B:2](F)F.[FH:3]
bonds: broken N1-H4, B2-F3; formed H4-F3
barrier: 42.5 kcal/mol
reaction energy: +29.4 kcal/mol

reactant: OC([CH2:1][NH2+][B-](F)(F)F)=[O:2]
product: OC(=[CH:1][NH2+][B-](F)(F)F)[OH:2]
bonds: broken C1-H3; formed O2-H3
barrier: 73.1 kcal/mol
reaction energy: +23.9 kcal/mol

reactant: O=C(O)[CH2:1][NH2+:2][B-:3](F)(F)[F:4]
product: F[B:3](F)[NH2:2].O=C(O)[CH2:1][F:4]
bonds: broken C1-N2, B3-F4; formed C1-F4
barrier: 89.4 kcal/mol
reaction energy: +35.4 kcal/mol

reactant: O=[C:2](O)[CH2:1][NH2+][B-:3](F)(F)[F:4]
product: F[B-:3]1(F)[NH2+][CH2:1]1.O=[C:2](O)[F:4]
bonds: broken C1-C2, B3-F4; formed C1-B3, C2-F4
barrier: 105.2 kcal/mol
reaction energy: +66.3 kcal/mol

reactant: O=[C:2]([CH2:1][NH2+][B-](F)(F)F)[OH:3]
product: F[B-](F)(F)[NH2+][CH2:1][OH:3].[O+]#[C-:2]
bonds: broken C1-C2, C2-O3; formed C1-O3
barrier: 110.8 kcal/mol
reaction energy: +18.4 kcal/mol

reactant: CC(/C(C)=C(/Br)[NH2:2])=[CH2:1]
product: CC(=C(C)[CH3:1])C(Br)=[NH:2]
bonds: broken N2-H3; formed C1-H3
barrier: 26.6 kcal/mol
reaction energy: -6.2 kcal/mol

reactant: C=C(C)/C(C)=[C:1](\[NH2:2])[Br:3]
product: C=C(C)C(C)=[C:1]=[NH:2].[BrH:3]
bonds: broken C1-Br3, N2-H4; formed Br3-H4
barrier: 35.3 kcal/mol
reaction energy: +21.2 kcal/mol